Calculated start, saddle point and product (electronic energies, gas phase; machine-learned potential, ±0.8 kcal/mol)

NC(S)N(CN=O)CC1=CC1 → N=CN(CN=O)CC1=CC1.S (loss of hydrogen sulfide)

22
reactant, positions in Å
N 2.397 0.069 -1.145
C 1.026 0.324 -1.490
S 0.720 2.134 -1.932
N 0.132 -0.075 -0.437
C -1.249 -0.079 -0.825
N -1.472 -1.180 -1.813
O -2.644 -1.365 -2.025
C 0.385 0.567 0.847
C -0.346 -0.113 1.936
C -1.095 -0.075 2.991
C -0.621 -1.447 2.571
H 2.923 -0.209 -1.960
H 2.838 0.894 -0.762
H 0.759 -0.255 -2.371
H 1.474 2.110 -3.035
H -1.879 -0.276 0.041
H -1.591 0.842 -1.318
H 0.131 1.635 0.845
H 1.455 0.473 1.042
H -1.646 0.485 3.722
H 0.161 -1.939 3.141
H -1.319 -2.127 2.093

22
transition state, 23.3 kcal/mol above the reactant
N 2.324 0.038 -1.212
C 1.038 -0.248 -1.394
S 0.895 2.743 -1.536
N 0.121 -0.115 -0.465
C -1.264 -0.030 -0.888
N -1.564 -1.136 -1.839
O -2.740 -1.207 -2.081
C 0.413 0.508 0.828
C -0.307 -0.202 1.905
C -1.080 -0.194 2.942
C -0.503 -1.539 2.566
H 2.896 -0.134 -2.022
H 2.427 1.005 -0.866
H 0.715 -0.728 -2.308
H 1.392 2.713 -2.780
H -1.916 -0.121 -0.023
H -1.410 0.931 -1.399
H 0.147 1.564 0.768
H 1.485 0.436 1.000
H -1.679 0.342 3.652
H 0.296 -1.957 3.169
H -1.144 -2.277 2.095

22
product, -0.8 kcal/mol relative to the reactant
N 2.118 -0.185 -1.220
C 0.873 -0.248 -1.499
S 2.414 3.302 -0.573
N -0.106 0.171 -0.645
C -1.468 0.044 -1.023
N -2.032 -1.330 -0.724
O -3.120 -1.471 -1.223
C 0.209 0.571 0.720
C -0.322 -0.399 1.703
C -1.096 -0.681 2.703
C -0.275 -1.829 2.166
H 2.662 -0.543 -1.995
H 2.518 1.986 -0.836
H 0.476 -0.616 -2.446
H 2.295 3.618 -1.866
H -2.088 0.747 -0.466
H -1.610 0.213 -2.090
H -0.203 1.564 0.906
H 1.293 0.621 0.790
H -1.817 -0.379 3.438
H 0.583 -2.177 2.733
H -0.762 -2.588 1.562

Bond lengths, start to saddle to product (Å; atoms in order): N1–H13 1.01, 1.03, 2.24; C2–S3 1.89, 3.00, 3.98; S3–H13 2.72, 2.41, 1.34